Computed reactions, easiest found (gas phase, electronic energies; reactants and products apart; machine-learned potential, ±0.7 kcal/mol)

Start: C[C@@H]1CC=N[C@@](C)(F)C1
* CC1=NC=CC(C)C1.F, barrier 51.4 kcal/mol   energy change +13.9 kcal/mol
* C=C1CC(C)CC=N1.F, barrier 57.2 kcal/mol   energy change +16.1 kcal/mol
* CC1=CC(C)CC=N1.F, barrier 61.0 kcal/mol   energy change +15.7 kcal/mol
* C.CC1C=CN=C(F)C1, barrier 75.7 kcal/mol   energy change +17.3 kcal/mol
* C/C(F)=N/C=C\C(C)C, barrier 107.2 kcal/mol   energy change +15.7 kcal/mol


Start: C=C(C)C#CS.C[C@@H]1C2=C[C@H]21
* C=C(C)C#CS[C@H]1C=C[C@@H]1C, barrier -1.4 kcal/mol   energy change -72.2 kcal/mol
* C=C(C)C1=C(S)[C@]12C=C[C@@H]2C, barrier 1.8 kcal/mol   energy change -62.3 kcal/mol
* CC1=C2[C@H]1[C@@H]2C(C)(C)C#CS, barrier 22.2 kcal/mol   energy change -25.7 kcal/mol


Start: N[C@@H]1S[C@H]2C[C@@H]1C/C2=C\F
* N=C[C@H]1C/C(=C\F)[C@@H](S)C1, barrier 45.0 kcal/mol   energy change +12.8 kcal/mol
* N/C=C1\C/C(=C\F)C(S)C1, barrier 83.0 kcal/mol   energy change +12.2 kcal/mol
* N=CSC1CCC/C1=C\F, barrier 102.7 kcal/mol   energy change +9.3 kcal/mol